Addition, calculated barrier and reaction energy (gas phase, electronic energies; relative to separate molecules; closed-shell steps only; machine-learned potential)

barrier, reaction energy in kcal/mol
C=COC.c1cc(C2CS2)ccn1>>CO[C@H](C)[C@H]1C=NC=C/C1=C1\CS1  49.9 ± 0.9  11.5 ± 0.9
C=C/C=C1/CN1.C=C1COC1N>>C=C[C@H](C1=NC1)[C@]1(C)CO[C@@H]1N  31.2 ± 0.9  -29.2 ± 0.8
C=[N+](C)[O-].FC(F)C1CS1>>CN(O)CC(F)(F)C1CS1  44.7 ± 0.7  -22.2 ± 0.7
C/C(F)=C\Br.CC#CSCBr>>C=C(F)C(Br)/C(C)=C/SCBr  32.4 ± 0.8  -37.3 ± 0.8
C=C/C=C/OC.CSC1CS1>>COC/C=C\CC1(SC)CS1  52.1 ± 2.2  -16.7 ± 0.8
CC(=O)C1CS1.NO>>C[C@](O)(ON)[C@@H]1CS1  34.4 ± 0.6  -13.7 ± 0.6
[SiH4].c1cc(C2CS2)ccn1>>[SiH3][C@H]1C=C([C@@H]2CS2)CC=N1  45.7 ± 0.7  2.8 ± 0.7
[SiH3]C1CS1.c1c[nH]cn1>>[SiH3][C@]1([C@H]2N=CCN2)CS1  63.6 ± 0.7  0.5 ± 0.6
C=CO.FCC1CS1>>C[C@H](O)[C@]1(CF)CS1  76.1 ± 0.7  -27.4 ± 0.6
C1CS1.C=COC>>COCCC1CS1  89.9 ± 0.5  -22.3 ± 0.5
C=CN(C)C.ClCC1CS1>>C[C@H]([C@H]1S[C@H]1CCl)N(C)C  55.7 ± 0.7  -19.6 ± 0.7
CC/N=C\Cl.ClC1C=NO1>>C/C=N/[C@H](Cl)[C@@H]1NO[C@H]1Cl  29.4 ± 0.7  -20.2 ± 0.7
B.c1cc(C2CS2)ccn1>>B[C@H]1C=NCC=C1[C@@H]1CS1  29.8 ± 0.7  -2.2 ± 0.7
N#CC1CS1.c1cc[nH]c1>>N=C(C1CS1)n1cccc1  63.3 ± 0.7  -12.3 ± 0.7
Br.C#CCC1CS1>>Br/C=C/CC1CS1  41.9 ± 0.5  -30.9 ± 0.5
C=CC=C.CC(=O)NC1CS1>>C=C[C@H](C)N(C(C)=O)[C@@H]1CS1  56.3 ± 0.8  -13.5 ± 0.8
C=C(S)N(C)O.C=C=C=NSS>>C=C([C]NSS)CC(=S)N(C)O  34.0 ± 1.0  -28.2 ± 0.8
CC#CC1CS1.Oc1ccccc1>>C/C=C(\[C@H]1CS1)[C@H]1C=CC=CC1=O  33.5 ± 0.9  -15.6 ± 0.9
C=P.OCCC1CS1>>PCOCCC1CS1  36.2 ± 0.6  -14.1 ± 0.6
C1=CCC=C1.c1cc(C2CS2)ccn1>>C1=C[C@H](c2cnccc2[C@@H]2CS2)CC1  51.1 ± 1.0  -19.6 ± 1.0
ClCC1CS1.FB(F)F>>F[B-](F)(F)C1[SH+]C1CCl  50.1 ± 0.6  22.4 ± 0.6
CC#CC1CS1.c1cc[nH]c1>>C(#C[C@H]1CS1)C[C@H]1C=CCN1  66.5 ± 0.8  5.7 ± 0.8
C=CC1CS1.C=CO>>C[C@H](CC=O)[C@H]1CS1  29.0 ± 0.6  -32.6 ± 0.6
C=COC.OB(O)C1CS1>>CO[C@H](C)OB(O)[C@@H]1CS1  44.8 ± 0.7  -16.3 ± 0.7
C=C/C=C/OC.O=C(O)C1CS1>>C/C=C\[C@H](OC)[C@H]1S[C@H]1C(=O)O  54.4 ± 0.8  -19.2 ± 0.8